Calculated reactions, lowest barriers found (gas phase, no zero-point energy; products apart)

O=C=C=C=NC(S)SS
1. O=C=CC1=NC(S)SS1; activation energy 1.48 ± 0.03 eV   ΔE -1.15 ± 0.03 eV
2. N#CC=C=O.S=CSS; activation energy 1.60 ± 0.03 eV   ΔE -0.17 ± 0.03 eV
3. N=C=C=C=O.S=CSS; activation energy 1.78 ± 0.03 eV   ΔE 0.54 ± 0.03 eV
4. O=C=C=C=NC=S.SS; activation energy 1.87 ± 0.03 eV   ΔE 0.78 ± 0.03 eV
5. O=C=C=CN1C(S)S1=S; activation energy 1.91 ± 0.09 eV   ΔE 1.31 ± 0.03 eV
6. O=C(C#C/N=C/S)SS; activation energy 2.30 ± 0.03 eV   ΔE 0.22 ± 0.03 eV  ([1,5] shift of a group)
7. O=C(S)C#C/N=C\SS; activation energy 2.42 ± 0.03 eV   ΔE 0.18 ± 0.03 eV  ([1,5] shift of a group)

CB(CBO)OCF
1. C=O.CB(F)CBO; activation energy 1.40 ± 0.03 eV   ΔE 0.44 ± 0.02 eV  (loss of formaldehyde)
2. CBCB(O)OCF; activation energy 1.60 ± 0.02 eV   ΔE 0.09 ± 0.02 eV
3. CBCBO.O=CF; activation energy 2.50 ± 0.02 eV   ΔE 1.96 ± 0.02 eV